Isomers by computed energy, kJ/mol (electronic energies, gas phase; best shapes found; ±2 kJ/mol)

C=C1C[SiH2]OC1=O  0
C1OC2=C1C[SiH2]O2  229
O=C1OCC12C[SiH2]2  251
C1OC2=[O+][SiH-]CC12  302

C=C1N[C@H](C)C[C@H]1Cl  0
C=C(C)/N=C(\C)CCl  51
C=C(C)N/C(C)=C/Cl  68

C/N=C(\C)C(=O)O  0
C/N=C(/C)C(=O)O  23
CC1=C(O)ON1C  320

C=CC(C#N)C=O  0
C=CO/C=C/C#N  45
C=COC=C=C=N  197

COCC1CN(C)CS1  0
COC/C=C/N(C)CS  57
CO[C@H]1C[C@@H]1N(C)CS  109
COCC/C=[N+](/C)C[S-]  126
COC/C=C/[NH+](C)C[S-]  170

C[C@]1(F)O[C@](C)(F)C(=O)C1=O  0
C=C(F)C(=O)C(=O)C(C)(O)F  45
C=C(F)[C@]1(O)O[C@@](C)(F)C1=O  92